Calculated start, saddle point and product (gas phase, electronic energies; from a machine-learned potential, ±0.6 kcal/mol)

C#CC(C)(CO)OP(O)C=C → C=C=C(C)OP(O)C=C.C=O (loss of formaldehyde)

Start (Å)
C -2.36 -1.13 -2.06
C -1.55 -1.07 -1.17
C -0.61 -0.98 -0.04
C 0.08 -2.31 0.20
C -1.42 -0.59 1.20
O -2.03 0.68 1.10
O 0.36 0.00 -0.42
P 1.09 0.94 0.73
O 0.31 2.37 0.59
C 2.52 1.36 -0.27
C 2.89 2.61 -0.57
H -3.05 -1.20 -2.86
H 0.77 -2.21 1.05
H -0.64 -3.10 0.43
H 0.65 -2.59 -0.68
H -2.17 -1.37 1.37
H -0.77 -0.56 2.07
H -2.55 0.69 0.29
H -0.53 2.30 1.05
H 3.14 0.52 -0.57
H 2.29 3.46 -0.27
H 3.79 2.81 -1.14

Saddle point (Å), 45.8 kcal/mol above the start
C -2.32 -0.11 -1.27
C -1.31 -0.83 -1.02
C -0.32 -1.16 -0.10
C -0.07 -2.59 0.29
C -1.39 -0.52 1.38
O -2.11 0.54 1.17
O 0.87 -0.45 -0.26
P 1.18 0.92 0.64
O 0.09 1.99 0.10
C 2.58 1.44 -0.37
C 2.68 2.65 -0.91
H -2.93 0.13 -2.12
H 0.35 -2.62 1.30
H -0.98 -3.18 0.27
H 0.66 -3.03 -0.39
H -1.92 -1.46 1.59
H -0.48 -0.37 1.96
H -2.49 0.37 -0.12
H -0.74 1.86 0.60
H 3.40 0.73 -0.44
H 1.88 3.37 -0.82
H 3.57 2.95 -1.45

Product (Å), 11.5 kcal/mol from the start
C -2.54 -0.67 -1.26
C -1.31 -1.00 -0.99
C -0.06 -1.36 -0.78
C 0.39 -2.72 -0.38
C -1.96 0.36 2.33
O -2.13 1.29 1.59
O 0.97 -0.43 -0.91
P 1.09 0.66 0.33
O 0.10 1.87 -0.09
C 2.64 1.38 -0.23
C 2.82 2.68 -0.42
H -2.94 -0.76 -2.26
H 0.87 -2.68 0.60
H -0.44 -3.42 -0.35
H 1.14 -3.08 -1.10
H -2.76 0.01 2.99
H -0.99 -0.17 2.37
H -3.20 -0.28 -0.50
H -0.72 1.81 0.43
H 3.46 0.68 -0.35
H 2.00 3.38 -0.29
H 3.78 3.08 -0.71

Bond lengths, start to saddle to product (Å; atoms in order): C3–C5 1.54, 1.95, 4.02; O6–H18 0.96, 1.36, 2.82; C1–H18 2.98, 1.26, 1.08


S[C@@]12CC[C@@H](C1)O2 → OC1CCC(=S)C1

Start (Å)
S 1.14 1.54 -1.77
C 0.42 0.51 -0.53
C -0.89 1.03 0.09
C -1.02 -0.04 1.20
C 0.25 -0.83 0.87
C 0.18 -1.00 -0.65
O 1.23 0.24 0.66
H 2.14 0.71 -2.07
H -1.71 1.04 -0.62
H -0.75 2.04 0.49
H -0.97 0.39 2.20
H -1.92 -0.64 1.12
H 0.59 -1.60 1.54
H -0.74 -1.34 -1.11
H 1.05 -1.51 -1.05

Saddle point (Å), 42.6 kcal/mol above the start
S 1.29 1.41 -1.90
C 0.22 0.59 -0.79
C -0.96 1.05 0.05
C -0.87 -0.04 1.17
C 0.35 -0.81 0.67
C 0.09 -0.95 -0.81
O 1.26 0.34 0.43
H 1.96 0.53 -0.55
H -1.88 1.00 -0.52
H -0.81 2.05 0.42
H -0.69 0.40 2.15
H -1.75 -0.68 1.22
H 0.79 -1.58 1.29
H -0.88 -1.35 -1.11
H 0.90 -1.41 -1.37

Product (Å), -20.4 kcal/mol from the start
S 0.01 1.33 -2.69
C -0.15 0.63 -1.24
C -0.84 1.22 -0.03
C -0.92 0.07 0.98
C 0.32 -0.76 0.66
C 0.37 -0.74 -0.86
O 1.42 -0.06 1.23
H 2.23 -0.48 0.93
H -1.80 1.65 -0.30
H -0.21 2.02 0.36
H -0.93 0.39 2.01
H -1.81 -0.54 0.80
H 0.27 -1.77 1.07
H -0.32 -1.49 -1.26
H 1.35 -0.94 -1.28

Bond lengths, start to saddle to product (Å; atoms in order): S1–H8 1.34, 1.74, 4.62; C2–O7 1.47, 1.62, 3.00; O7–H8 2.92, 1.22, 0.96